Computed reactant, transition state and product (gas phase, electronic energies; ±0.6 kcal/mol)

N=C1OC2COC2=C1O → [NH2+]=C1OC2COC2=C1[O-] ([1,4] hydrogen shift)

Start (Å)
N -2.4 -0.4 -1.0
C -1.2 -0.0 -0.6
O -1.0 0.8 0.5
C 0.5 1.0 0.5
C 1.5 0.2 1.4
O 2.2 -0.3 0.2
C 1.0 0.0 -0.5
C -0.0 -0.6 -1.1
O -0.1 -1.7 -1.9
H -3.1 0.0 -0.4
H 0.7 2.0 0.4
H 2.1 0.8 2.0
H 1.0 -0.6 2.0
H -1.0 -1.8 -2.1

Saddle point (Å), 21.4 kcal/mol above the start
N -2.2 -0.5 -1.0
C -1.1 -0.0 -0.5
O -0.9 0.8 0.5
C 0.5 1.0 0.5
C 1.5 0.2 1.4
O 2.2 -0.3 0.3
C 1.1 0.0 -0.5
C 0.1 -0.6 -1.1
O -0.2 -1.6 -1.9
H -3.1 -0.4 -0.6
H 0.7 2.0 0.4
H 2.1 0.8 2.1
H 1.0 -0.6 2.0
H -1.6 -1.3 -1.7

Product (Å), 12.0 kcal/mol from the start
N -2.2 -0.5 -0.9
C -1.0 -0.1 -0.6
O -0.9 0.8 0.4
C 0.6 1.0 0.5
C 1.5 0.2 1.4
O 2.2 -0.3 0.3
C 1.2 0.1 -0.5
C 0.2 -0.7 -1.2
O 0.1 -1.7 -2.0
H -3.0 -0.3 -0.4
H 0.7 2.1 0.4
H 2.1 0.8 2.1
H 1.0 -0.6 1.9
H -2.2 -1.2 -1.7

Bond lengths, start to saddle to product (Å; atoms in order): O9-H14 0.97, 1.37, 2.36; N1-H14 2.30, 1.23, 1.01


CO[C@H]1O[C@H]2CO[C@@H]1[C@@H]2C → CO[C@@H](O)[C@@H]1OC=C[C@H]1C

Start (Å)
C -2.9 0.2 -1.6
O -1.5 0.6 -1.5
C -1.1 0.5 -0.1
O -1.0 -0.9 0.3
C 0.3 -1.1 0.6
C 1.1 -1.1 -0.7
O 1.1 0.3 -1.0
C 0.4 1.0 -0.0
C 0.8 0.2 1.2
C 2.3 0.3 1.6
H -3.0 -0.9 -1.4
H -3.1 0.4 -2.6
H -3.5 0.8 -1.0
H -1.8 1.1 0.5
H 0.4 -2.0 1.2
H 2.1 -1.5 -0.7
H 0.5 -1.6 -1.5
H 0.5 2.0 -0.1
H 0.1 0.4 2.1
H 2.5 -0.4 2.4
H 2.9 0.2 0.8
H 2.5 1.3 2.0

Saddle point (Å), 73.6 kcal/mol above the start
C -2.8 0.4 -1.8
O -1.5 0.7 -1.5
C -1.1 0.3 -0.3
O -1.2 -1.1 -0.1
C 0.8 -1.3 0.8
C 1.2 -1.3 -0.6
O 1.3 0.1 -1.0
C 0.4 0.8 -0.1
C 0.8 0.1 1.3
C 2.2 0.5 1.8
H -3.0 -0.6 -1.7
H -3.1 0.8 -2.8
H -3.5 0.9 -1.0
H -1.7 0.8 0.5
H 0.7 -2.2 1.4
H 1.9 -1.9 -1.1
H 0.0 -1.5 -0.8
H 0.6 1.8 -0.2
H 0.0 0.3 2.0
H 2.5 -0.1 2.6
H 2.9 0.4 1.0
H 2.1 1.6 2.1

Product (Å), -3.1 kcal/mol from the start
C -2.6 1.4 -1.7
O -1.2 1.0 -1.5
C -1.0 0.3 -0.4
O -1.7 -0.9 -0.4
C 1.7 -1.6 0.8
C 1.7 -1.8 -0.5
O 0.9 -0.9 -1.2
C 0.5 0.1 -0.2
C 0.9 -0.4 1.2
C 1.6 0.6 2.0
H -3.2 0.5 -1.9
H -2.6 2.0 -2.6
H -3.0 1.9 -0.9
H -1.4 0.8 0.5
H 2.3 -2.2 1.5
H 2.1 -2.6 -1.1
H -1.2 -1.5 -1.0
H 1.0 1.0 -0.5
H -0.0 -0.8 1.7
H 1.9 0.2 3.0
H 2.5 1.0 1.5
H 0.9 1.5 2.2

Bond lengths, start to saddle to product (Å; atoms in order): O4-C5 1.43, 2.17, 3.72; C6-H17 1.09, 1.25, 2.95; O4-H17 2.53, 1.45, 0.96


CCC(C)/C=N/C=N → CC[C@@H](C)[C@@H]1N=CN1 (ring closure (ring of 4))

Start (Å)
C 0.8 1.3 1.8
C 1.3 -0.0 1.2
C 1.0 -0.1 -0.3
C 1.6 -1.4 -0.9
C -0.5 -0.2 -0.5
N -1.1 0.6 -1.3
C -2.5 0.5 -1.3
N -3.2 0.5 -0.3
H 1.2 2.1 1.3
H -0.3 1.3 1.7
H 1.0 1.3 2.9
H 2.4 -0.1 1.4
H 0.8 -0.9 1.7
H 1.4 0.7 -0.8
H 2.7 -1.4 -0.7
H 1.2 -2.3 -0.4
H 1.4 -1.5 -1.9
H -1.1 -0.9 0.0
H -2.9 0.6 -2.4
H -4.2 0.5 -0.5

Saddle point (Å), 34.9 kcal/mol above the start
C 0.4 1.3 1.9
C 0.9 -0.1 1.3
C 0.8 -0.1 -0.3
C 1.7 -1.2 -0.8
C -0.5 -0.4 -0.8
N -1.0 0.0 -2.0
C -2.2 0.4 -1.6
N -2.2 0.6 -0.3
H 1.0 2.1 1.5
H -0.6 1.5 1.5
H 0.4 1.2 2.9
H 1.9 -0.2 1.6
H 0.3 -0.9 1.7
H 1.1 0.9 -0.7
H 2.8 -1.0 -0.5
H 1.5 -2.2 -0.4
H 1.7 -1.2 -1.9
H -1.0 -1.3 -0.3
H -3.0 0.6 -2.3
H -3.1 0.5 0.2

Product (Å), 12.8 kcal/mol from the start
C 0.1 0.9 2.1
C 0.9 -0.1 1.3
C 0.7 -0.1 -0.2
C 1.6 -1.1 -0.9
C -0.7 -0.3 -0.7
N -0.9 -0.2 -2.1
C -1.8 0.7 -1.9
N -1.6 0.9 -0.5
H 0.3 1.9 1.7
H -1.0 0.7 2.0
H 0.3 0.9 3.1
H 1.9 -0.0 1.6
H 0.6 -1.1 1.6
H 1.0 0.9 -0.6
H 2.7 -1.0 -0.6
H 1.3 -2.1 -0.5
H 1.5 -1.1 -1.9
H -1.1 -1.2 -0.2
H -2.4 1.2 -2.6
H -2.4 0.9 0.1

Changing bonds at start, saddle and product (Å; atoms numbered as listed): C5-N8 2.80, 1.99, 1.50